Computed reactions, easiest found (gas phase, electronic energies; reactants and products apart; closed-shell steps only)

reactant: CN(C)C(=N)C1OCNO1
product: CN(C)/C(N)=C/OCN=O
barrier: 46.3 ± 0.7 kcal/mol
reaction energy: +30.3 ± 0.7 kcal/mol

reactant: CN(C)C(=N)C1OCNO1
product: CN(C)C(=N)C(O)OC=N
barrier: 59.9 ± 2.2 kcal/mol
reaction energy: -35.8 ± 0.7 kcal/mol

* * *

reactant: C=CC1CON1F
product: C=CC=C.O=NF
barrier: 33.8 ± 2.1 kcal/mol
reaction energy: -16.1 ± 0.5 kcal/mol

reactant: C=CC1CON1F
product: C=CC1=NOC1.F
barrier: 37.9 ± 0.5 kcal/mol
reaction energy: -35.1 ± 0.5 kcal/mol

reactant: C=CC1CON1F
product: C=C/C=N\F.C=O
barrier: 38.2 ± 2.1 kcal/mol
reaction energy: -24.8 ± 0.5 kcal/mol

reactant: C=CC1CON1F
product: FC[C@H]1[C@@H]2CON12
barrier: 57.6 ± 2.1 kcal/mol
reaction energy: -22.2 ± 0.5 kcal/mol

* * *

reactant: CC(=S)CCON
product: CC1([S-])CCO[NH2+]1
barrier: 13.2 ± 0.5 kcal/mol
reaction energy: +8.7 ± 0.5 kcal/mol

reactant: CC(=S)CCON
product: C=CC(C)=S.NO
barrier: 52.7 ± 0.5 kcal/mol
reaction energy: +13.5 ± 0.5 kcal/mol

reactant: CC(=S)CCON
product: CC1(S)CCON1
barrier: 55.1 ± 2.1 kcal/mol
reaction energy: -10.1 ± 0.5 kcal/mol

reactant: CC(=S)CCON
product: C/C(S)=C\CON
barrier: 58.6 ± 0.5 kcal/mol
reaction energy: +5.0 ± 0.5 kcal/mol

reactant: CC(=S)CCON
product: C=C(S)CCON
barrier: 60.7 ± 0.5 kcal/mol
reaction energy: +4.6 ± 0.5 kcal/mol

* * *

reactant: O=NSC(=O)O[C@]1(Br)[C@H]2O[C@H]21
product: O=C/C=C(/Br)OC(=O)SN=O
barrier: 23.0 ± 0.8 kcal/mol
reaction energy: -56.2 ± 0.8 kcal/mol

reactant: O=NSC(=O)O[C@]1(Br)[C@H]2O[C@H]21
product: O=CC1=COC(Br)(SN=O)O1
barrier: 31.8 ± 0.8 kcal/mol
reaction energy: -43.2 ± 0.8 kcal/mol

reactant: O=NSC(=O)O[C@]1(Br)[C@H]2O[C@H]21
product: O=NSC(=O)OC1=COC1Br
barrier: 38.4 ± 0.8 kcal/mol
reaction energy: -30.2 ± 0.8 kcal/mol

reactant: O=NSC(=O)O[C@]1(Br)[C@H]2O[C@H]21
product: O=C1[C@@H]2O[C@H]12.O=NSC(=O)Br
barrier: 41.5 ± 0.8 kcal/mol
reaction energy: +16.3 ± 0.8 kcal/mol

reactant: O=NSC(=O)O[C@]1(Br)[C@H]2O[C@H]21
product: O=N[C@H]1O[C@H]2SC(=O)O[C@@]12Br
barrier: 47.2 ± 0.8 kcal/mol
reaction energy: -55.4 ± 0.8 kcal/mol

reactant: O=NSC(=O)O[C@]1(Br)[C@H]2O[C@H]21
product: O=NSC(=O)O[C@H]1[C@@H]2O[C@]12Br
barrier: 63.8 ± 0.8 kcal/mol
reaction energy: +1.8 ± 0.8 kcal/mol

* * *

reactant: C=C(C)C(Cl)(C=O)/C=C/C
product: C[C@H]1C=C(C=O)[C@](C)(Cl)C1
barrier: 46.1 ± 0.8 kcal/mol
reaction energy: -25.0 ± 0.7 kcal/mol

reactant: C=C(C)C(Cl)(C=O)/C=C/C
product: C=C1C[C@H](O)[C@@]1(Cl)/C=C/C
barrier: 60.5 ± 0.7 kcal/mol
reaction energy: +9.8 ± 0.7 kcal/mol

reactant: C=C(C)C(Cl)(C=O)/C=C/C
product: C=C[C@H]1C(C)(C)[C@@]1(Cl)C=O
barrier: 61.6 ± 0.7 kcal/mol
reaction energy: +7.2 ± 0.7 kcal/mol

reactant: C=C(C)C(Cl)(C=O)/C=C/C
product: C=C1C[C@H](CC)[C@@]1(Cl)C=O
barrier: 62.0 ± 2.1 kcal/mol
reaction energy: +2.0 ± 0.7 kcal/mol

reactant: C=C(C)C(Cl)(C=O)/C=C/C
product: C=C[C@H]1[C@H](O)[C@]1(Cl)C(=C)C
barrier: 68.0 ± 0.7 kcal/mol
reaction energy: +17.7 ± 0.7 kcal/mol

reactant: C=C(C)C(Cl)(C=O)/C=C/C
product: C#CC.CC/C=C(\Cl)C=O
barrier: 68.9 ± 0.7 kcal/mol
reaction energy: +32.3 ± 0.7 kcal/mol

reactant: C=C(C)C(Cl)(C=O)/C=C/C
product: C=C1C[C@H](C)C[C@@]1(Cl)C=O
barrier: 69.6 ± 2.1 kcal/mol
reaction energy: -18.7 ± 0.7 kcal/mol

reactant: C=C(C)C(Cl)(C=O)/C=C/C
product: C=C1COCC1(Cl)/C=C/C
barrier: 76.2 ± 2.1 kcal/mol
reaction energy: +2.3 ± 0.7 kcal/mol

* * *

reactant: NS[C@H]1C[C@@H]1N.SCN1C=C1Cl
product: NSC1CC2(Cl)[CH-][N+]2(CS)C1N
barrier: 41.7 ± 0.9 kcal/mol
reaction energy: -46.9 ± 0.8 kcal/mol

* * *

reactant: C1=C2CCC(NC1)O2
product: C=CC(=O)CCC=N
barrier: 23.2 ± 0.6 kcal/mol
reaction energy: -23.1 ± 0.6 kcal/mol

reactant: C1=C2CCC(NC1)O2
product: NC/C=C1/CC=CO1
barrier: 68.5 ± 0.6 kcal/mol
reaction energy: -15.4 ± 0.6 kcal/mol

reactant: C1=C2CCC(NC1)O2
product: OC1CC=C=CCN1
barrier: 80.5 ± 0.6 kcal/mol
reaction energy: +10.5 ± 0.6 kcal/mol

* * *

reactant: CSC#CN(C)N(N)S
product: CSC1[C]N(C)N(N)S1
barrier: 18.5 ± 0.6 kcal/mol
reaction energy: -13.5 ± 0.6 kcal/mol

reactant: CSC#CN(C)N(N)S
product: CN=C=CSC.N=NS
barrier: 19.5 ± 0.6 kcal/mol
reaction energy: -18.2 ± 0.6 kcal/mol

reactant: CSC#CN(C)N(N)S
product: CSC1=[C-]N(C)[N+]1(N)S
barrier: 51.7 ± 0.6 kcal/mol
reaction energy: +48.8 ± 0.6 kcal/mol